Lowest calculated barriers found (gas phase, no zero-point energy; products apart; closed-shell steps only)

C=C(SC)C(C)C(C)=O
1. C/C=C(\C)SC.C=C=O; activation energy 61 ± 1 kcal/mol, energy change 29 ± 1 kcal/mol
2. C=C(SC)/C(C)=C(\C)O; activation energy 69 ± 1 kcal/mol, energy change 10 ± 1 kcal/mol
3. CS[C@H]1C[C@@]1(C)C(C)=O; activation energy 72 ± 1 kcal/mol, energy change 7 ± 1 kcal/mol
4. C=C(O)C(C)C(=C)SC; activation energy 73 ± 1 kcal/mol, energy change 15 ± 1 kcal/mol
5. CSC1=C(C)C(C)OC1; activation energy 75 ± 2 kcal/mol, energy change 4 ± 1 kcal/mol
6. C=C1SC[C@](C)(O)[C@H]1C; activation energy 78 ± 1 kcal/mol, energy change -8 ± 1 kcal/mol

CCC(C1=CCC1)C(C)(C)O
1. CC(C)=O.CCC=C1CCC1; activation energy 43 ± 1 kcal/mol, energy change 10 ± 1 kcal/mol
2. C=C.CC(C)(O)C=C1CCC1; activation energy 62 ± 1 kcal/mol, energy change 27 ± 1 kcal/mol
3. CCC1C(C)(C)OC12CCC2; activation energy 68 ± 1 kcal/mol, energy change 1 ± 1 kcal/mol
4. CC[C@H]1[C@H]2CC[C@@H]2OC1(C)C; activation energy 82 ± 1 kcal/mol, energy change 12 ± 1 kcal/mol
5. CC(C)=O.CCCC1=CCC1; activation energy 87 ± 1 kcal/mol, energy change 11 ± 1 kcal/mol
6. C.CCC(C(C)=O)C1=CCC1; activation energy 92 ± 1 kcal/mol, energy change 9 ± 1 kcal/mol

O=CC(=S)/C(=C\O)CBr
1. O=C/C(S)=C(/C=O)CBr; activation energy 7 ± 1 kcal/mol, energy change 1 ± 1 kcal/mol
2. OC1[O+]=CC([S-])=C1CBr; activation energy 37 ± 1 kcal/mol, energy change 23 ± 2 kcal/mol
3. O=C[C@]1(CBr)C(=S)[C@@H]1O; activation energy 38 ± 1 kcal/mol, energy change 31 ± 1 kcal/mol

C[C@H]1N[C@H](C)C1(F)[SiH3]
1. C[C@H]1N[C@H](C)C1[SiH2]F; activation energy 42 ± 1 kcal/mol, energy change -53 ± 1 kcal/mol
2. C/C=C(\F)[SiH3].CC=N; activation energy 58 ± 2 kcal/mol, energy change 10 ± 1 kcal/mol
3. C/C=C(\F)C(C)N[SiH3]; activation energy 62 ± 1 kcal/mol, energy change -24 ± 1 kcal/mol
4. C=C[C@](F)([SiH3])[C@@H](C)N; activation energy 70 ± 1 kcal/mol, energy change -5 ± 1 kcal/mol
5. C[C@H]1N[C@H](C)C1=[SiH2].F; activation energy 72 ± 1 kcal/mol, energy change 31 ± 1 kcal/mol